Isomers by computed energy, kJ/mol (electronic energies, gas phase; best shapes found; ±3 kJ/mol)

isomer,energy
N#CN/C(O)=C1/CC1=O,0
N#COC1=C(C(N)=O)C1,36
N#COC1=C(C(=N)O)C1,81
N#COC1=CC/1=C(\N)O,184